Loss of acetaldehyde: 12 computed examples (gas phase, electronic energies; products apart; closed-shell steps only; machine-learned potential)

(barrier, reaction energy; kcal/mol)
CCC[C@H](F)[C@H](C)O → CC=O.CCCCF: 95.4 ± 0.6, +18.0 ± 0.6
CC(=O)CC1C=C1C(C)(C)C → C=C1C=C1C(C)(C)C.CC=O: 75.9 ± 0.5, +32.1 ± 0.5
O=CCC(O)CC[SiH3] → CC=O.O=CCC[SiH3]: 92.1 ± 0.6, +15.5 ± 0.6
CC[C@H](O)[C@H](C)[C@H](C)O → CC=O.CCC(O)CC: 92.0 ± 0.4, +15.1 ± 0.4
CC([SiH3])=C=C=CC(C)O → C=C=C=C(C)[SiH3].CC=O: 84.2 ± 0.6, +15.9 ± 0.6
C[C@H](O)[C@](C)(O)C(=O)O → CC(O)C(=O)O.CC=O: 95.2 ± 0.4, +17.8 ± 0.4
C[C@H](O)[C@@]1(CS)C[C@H]1C → CC=O.C[C@@H]1C[C@H]1CS: 86.9 ± 0.6, +15.1 ± 0.6
CC(=O)OC1=CC1B(O)O → CC=O.O=C1C=C1B(O)O: 65.0 ± 0.7, +16.0 ± 0.7
CC(=O)CSCCO → CC(=O)CS.CC=O: 79.5 ± 0.6, +11.0 ± 0.6
C[C@H](O)[C@](C)(O)C(=O)O → CC(O)=C(O)O.CC=O: 46.1 ± 0.4, +43.8 ± 0.4
CC(=O)OC1C=C1 → CC=O.O=C1C=C1: 76.0 ± 0.3, +24.3 ± 0.3
CC(O)NPN → CC=O.NPN: 47.1 ± 0.5, +13.6 ± 0.4